Easiest reactions found, calculated (gas phase, no zero-point energy; products apart; closed-shell steps only; machine-learned potential, ±1.8 kJ/mol)

Reactant: OB(O)/C=C\Br
Product: C#C.OB(O)Br
Reaction energy: 86 kJ/mol
Barrier: 232 kJ/mol

Reactant: OB(O)/C=C\Br
Product: C=CBr.O=BO
Reaction energy: 127 kJ/mol
Barrier: 295 kJ/mol

Reactant: OB(O)/C=C\Br
Product: C=C(Br)B(O)O
Reaction energy: -6 kJ/mol
Barrier: 308 kJ/mol

Reactant: OB(O)/C=C\Br
Product: OB1OC1CBr
Reaction energy: 143 kJ/mol
Barrier: 334 kJ/mol